Computed reactions and their energies (gas phase, no zero-point energy; reactants and products apart; closed-shell steps only; ±0.8 kcal/mol)

CS(=O)(=O)[CH:3](C=[CH2:4])[O:2]/C=[CH:1]/CN>>CS(=O)(=O)/[CH:3]=C/[CH2:4][CH:1](C=[O:2])CN
broken O2-C3; formed C1-C4
energy change -18.4 kcal/mol

C=C[CH:1](O/C=C/CN)S(C)(=O)=[O:2]>>C=C[C:1](O/C=C/CN)=S(C)(=O)[OH:2]
broken C1-H3; formed O2-H3
energy change 46.9 kcal/mol

C=CC(O/[CH:2]=[CH:1]/CN)S(=O)([CH3:3])=[O:4]>>C=CC1O[CH2:2][CH:1](CN)[O:4]S1(=O)=[CH2:3]
broken C3-H5; formed C1-O4, C2-H5
energy change 36.0 kcal/mol

C=CC(O/[CH:2]=[CH:1]/C[NH2:3])S(C)(=O)=O>>C=C[C@@H](O[CH2:2][C@H:1]1C[NH:3]1)S(C)(=O)=O
broken N3-H4; formed C1-N3, C2-H4
energy change 14.3 kcal/mol

---

Cc1c[cH:3][cH:4][nH]1.OC/[CH:1]=C1\B[NH:2]1>>CC1=C[C@@H:3]([C@H:1](CO)C2=[N:2]B2)[CH2:4]N1
broken N2-H5; formed C1-C3, H5-C4
energy change -10.8 kcal/mol

---

NC(=O)/C(C=[CH2:1])=N/[CH:2]=O>>NC(=O)/C(=C/[CH3:1])N=[C:2]=O
broken C2-H3; formed C1-H3
energy change -21.2 kcal/mol

---

O=c1[nH]cnn[c:3]1[CH3:2].PC1([NH2:1])CC1>>O=c1[nH]cnn[cH:3]1.PC1([NH:1][CH3:2])CC1
broken N1-H4, C2-C3; formed N1-C2, H4-C3
energy change 14.7 kcal/mol

---

CC(F)(OCl)[NH2:1].CO/N=[CH:3]/[O:2]C>>CO/N=[CH:3]/[NH:1]C(C)(F)OCl.C[OH:2]
broken N1-H4, O2-C3; formed N1-C3, H4-O2
energy change 3.2 kcal/mol

---

CC#[C:1][C:2](CC)(/C(C)=C/O)[NH2:3]>>CC#[CH:1].CC[C:2](/C(C)=C/O)=[NH:3]
broken C1-C2, N3-H4; formed C1-H4
energy change 16.2 kcal/mol

CC#CC(N)(CC)/[C:1](C)=C/[OH:2]>>CC#C[C@](N)(CC)[C@H:1](C)C=[O:2]
broken O2-H3; formed C1-H3
energy change -7.1 kcal/mol

CC#CC(CC)([NH2:1])/[C:2](C)=[CH:3]/O>>CC#C[C@@]1(CC)[NH:1][C@:2]1(C)[CH2:3]O
broken N1-H4; formed N1-C2, C3-H4
energy change 8.5 kcal/mol

CC[C:2](N)(C#[C:1]C)/[C:3](C)=[CH:4]/O>>CC[C:2](N)=C=[CH:1]C.C[C:3]#[C:4]O
broken C2-C3, C4-H5; formed C1-H5
energy change 45.6 kcal/mol

CC#C[C:1](/C(C)=C/O)([NH2:2])[CH2:3]C>>CC#C[C:1](/C(C)=C/O)=[NH:2].C[CH3:3]
broken C1-C3, N2-H4; formed C3-H4
energy change 12.4 kcal/mol